Calculated reactions, lowest barriers found (gas phase, electronic energies; reactants and products apart; closed-shell steps only; from a machine-learned potential)

# CCC(N)(O)N(C)CN
→ CCC(N)=O.CNCN: ΔE -3.1 ± 0.6 kcal/mol   activation energy 33.1 ± 0.6 kcal/mol
→ C=NC.CCC(N)=O.N: ΔE 8.8 ± 0.6 kcal/mol   activation energy 37.1 ± 0.6 kcal/mol
→ CCC(=O)N(C)CN.N: ΔE -7.5 ± 0.6 kcal/mol   activation energy 37.7 ± 0.6 kcal/mol  (loss of ammonia)
→ CCC(=N)N(C)CN.O: ΔE 3.6 ± 0.6 kcal/mol   activation energy 38.2 ± 0.6 kcal/mol  (loss of water)
→ C=N.CCC(N)(O)NC: ΔE 17.0 ± 0.6 kcal/mol   activation energy 52.1 ± 0.6 kcal/mol

* * *

# C[C@@H]1C[C@@H](OC#CCl)O1
→ CC1C=CO1.O=C=CCl: ΔE -2.5 ± 0.6 kcal/mol   activation energy 33.5 ± 0.6 kcal/mol
→ CC(CC=O)C(Cl)=C=O: ΔE -51.5 ± 0.6 kcal/mol   activation energy 48.4 ± 0.6 kcal/mol
→ C=CC.O=COC#CCl: ΔE 2.9 ± 0.6 kcal/mol   activation energy 57.4 ± 0.6 kcal/mol  (retro-[2+2] cycloaddition)

* * *

# CCC(Cl)C#COC
→ CCC=C=C(Cl)OC: ΔE -5.1 ± 0.6 kcal/mol   activation energy 41.9 ± 0.6 kcal/mol  ([1,3] shift of a group)
→ CC/C=C(/Cl)[C]OC: ΔE 24.9 ± 0.6 kcal/mol   activation energy 50.5 ± 0.6 kcal/mol  ([1,2] shift of a group)
→ C=C.COC=C=CCl: ΔE 19.9 ± 0.6 kcal/mol   activation energy 55.5 ± 0.6 kcal/mol  (loss of ethylene)
→ COC1=CC(Cl)CC1: ΔE -44.9 ± 0.6 kcal/mol   activation energy 65.0 ± 2.1 kcal/mol

* * *

# C/C(P)=C(\CO)CBr
→ Br.C=C(CO)C(C)=P: ΔE 17.1 ± 0.6 kcal/mol   activation energy 39.5 ± 0.6 kcal/mol  (loss of hydrogen bromide)
→ C=C(CO)C(C)(P)Br: ΔE 1.9 ± 0.6 kcal/mol   activation energy 44.3 ± 2.1 kcal/mol  ([1,3] shift of a group)
→ Br.C=C(P)C(=C)CO: ΔE 19.8 ± 0.6 kcal/mol   activation energy 49.8 ± 0.6 kcal/mol  (loss of hydrogen bromide)
→ CC(=P)C(CO)CBr: ΔE -0.5 ± 0.6 kcal/mol   activation energy 61.1 ± 0.6 kcal/mol  ([1,3] hydrogen shift)
→ C=C(P)C(=C)CBr.O: ΔE 10.8 ± 0.6 kcal/mol   activation energy 64.1 ± 0.6 kcal/mol  (loss of water)
→ C.OCC(=C=P)CBr: ΔE 25.9 ± 0.6 kcal/mol   activation energy 97.3 ± 2.1 kcal/mol  (loss of methane)

* * *

# CCC1=C(C=S)N1
→ CCC(=N)C1=CS1: ΔE -19.9 ± 0.5 kcal/mol   activation energy 13.2 ± 0.5 kcal/mol
→ CCC1=NC/1=C\S: ΔE -18.4 ± 0.5 kcal/mol   activation energy 18.0 ± 0.5 kcal/mol  ([1,5] hydrogen shift)
→ C/C=C1/N/C1=C/S: ΔE -11.0 ± 0.5 kcal/mol   activation energy 30.6 ± 0.5 kcal/mol  ([1,5] hydrogen shift)

* * *

# CSC[SiH](C)O
→ C.CSC[SiH]=O: ΔE 44.3 ± 0.4 kcal/mol   activation energy 68.5 ± 0.4 kcal/mol  (loss of methane)
→ C[SiH]([O-])[S+](C)C: ΔE 20.5 ± 0.4 kcal/mol   activation energy 70.6 ± 0.4 kcal/mol
→ CS[Si](C)(C)O: ΔE -28.5 ± 0.4 kcal/mol   activation energy 70.7 ± 0.4 kcal/mol
→ C.C[S+]1C[SiH]1[O-]: ΔE 38.8 ± 0.4 kcal/mol   activation energy 70.8 ± 0.4 kcal/mol  (loss of methane)

* * *

# C[C@@]1(O)[C@H](C=S)[C@@H]1F
→ C[C@H](O)[C@@H](F)C=C=S: ΔE -10.4 ± 0.6 kcal/mol   activation energy 26.4 ± 0.6 kcal/mol
→ CC(=O)/C=C\C=S.F: ΔE -13.8 ± 0.6 kcal/mol   activation energy 27.0 ± 0.6 kcal/mol  (loss of hydrogen fluoride)
→ CC(=O)C(F)/C=C/S: ΔE -21.5 ± 0.6 kcal/mol   activation energy 28.1 ± 0.6 kcal/mol
→ CC(=O)C(F)CC=S: ΔE -22.7 ± 0.6 kcal/mol   activation energy 31.0 ± 2.1 kcal/mol
→ C=C(O)C(F)/C=C/S: ΔE -10.2 ± 0.6 kcal/mol   activation energy 32.0 ± 0.6 kcal/mol
→ C[C@@]12O[C@@H](S)[C@@H]1[C@@H]2F: ΔE 12.6 ± 0.6 kcal/mol   activation energy 47.6 ± 0.6 kcal/mol
→ C[C@@]1(O)/C(=C\S)[C@@H]1F: ΔE 11.7 ± 0.6 kcal/mol   activation energy 60.8 ± 0.6 kcal/mol  ([1,3] hydrogen shift)

* * *

# C[C@@H](Cl)[C@@]1(CO)CCN1
→ C[C-](Cl)C1(CO)CC[NH2+]1: ΔE 59.0 ± 0.6 kcal/mol   activation energy 65.7 ± 0.6 kcal/mol  ([1,3] hydrogen shift)
→ C=C(CO)C(C)Cl.C=N: ΔE 20.5 ± 0.6 kcal/mol   activation energy 69.2 ± 2.1 kcal/mol  (retro-[2+2] cycloaddition)
→ C=O.C[C@@H](Cl)[C@H]1CCN1: ΔE 23.7 ± 0.6 kcal/mol   activation energy 93.1 ± 0.6 kcal/mol  (loss of formaldehyde)
→ CCCl.OCC1=NCC1: ΔE 22.0 ± 0.6 kcal/mol   activation energy 106.8 ± 0.6 kcal/mol

* * *

# C#CC(N)C=O
→ C=C=CN.[C-]#[O+]: ΔE -3.8 ± 0.4 kcal/mol   activation energy 43.4 ± 0.4 kcal/mol  (loss of carbon monoxide)
→ NC=C=CC=O: ΔE -8.3 ± 0.4 kcal/mol   activation energy 53.9 ± 0.4 kcal/mol  ([1,3] shift of a group)
→ Nc1ccoc1: ΔE -34.6 ± 0.4 kcal/mol   activation energy 55.5 ± 0.4 kcal/mol
→ NC1=C=COC1: ΔE 14.0 ± 0.4 kcal/mol   activation energy 56.5 ± 0.4 kcal/mol
→ O=CC1[C-]=C[NH2+]1: ΔE 52.1 ± 0.4 kcal/mol   activation energy 56.5 ± 0.4 kcal/mol  (ring closure (ring of 4))
→ [C-]1=CO[C@@H]2[NH2+][C@H]12: ΔE 55.8 ± 0.4 kcal/mol   activation energy 57.0 ± 0.4 kcal/mol

* * *

# C=C=NSN=C.NPC#CCO
→ C=NS/N=C\COCC#CPN: ΔE -21.4 ± 0.8 kcal/mol   activation energy 60.7 ± 0.9 kcal/mol  (addition)

* * *

# C=C1[C@@H](O)[C@H](F)P1Cl
→ C=C1P=C(F)C1O.Cl: ΔE 33.5 ± 0.6 kcal/mol   activation energy 63.5 ± 0.6 kcal/mol  (loss of hydrogen chloride)
→ C=C1C=C(F)P1Cl.O: ΔE 10.9 ± 0.6 kcal/mol   activation energy 70.6 ± 0.6 kcal/mol  (loss of water)
→ C[C@@]1(C=O)[C@H](F)P1Cl: ΔE -6.7 ± 0.6 kcal/mol   activation energy 72.3 ± 0.6 kcal/mol
→ C=C1[C@@H](O)[C@@H]1P(F)Cl: ΔE -7.1 ± 0.6 kcal/mol   activation energy 72.4 ± 0.6 kcal/mol
→ CC#P(Cl)C(F)C=O: ΔE 47.0 ± 0.6 kcal/mol   activation energy 73.7 ± 0.6 kcal/mol

* * *

# N#CC#CNS.O=C1CN1
→ N#CC(=C=NS)OC1CN1: ΔE -15.6 ± 0.7 kcal/mol   activation energy 52.1 ± 0.7 kcal/mol  (addition)
→ N=C(C#CNS)OC1=CN1: ΔE 43.0 ± 0.7 kcal/mol   activation energy 67.2 ± 0.7 kcal/mol  (addition)